Computed reactions and their energies (electronic energies, gas phase; reactants and products apart; closed-shell steps only; from a machine-learned potential, ±0.6 kcal/mol)

F[CH:1]([Br:2])[CH2:3]Cl>>F/[CH:1]=[CH:3]\Cl.[BrH:2]
broken C1-Br2, C3-H4; formed Br2-H4
ΔE +23 kcal/mol

Cl[CH2:3][CH:2](Br)[F:1]>>Cl/[CH:3]=[CH:2]\Br.[FH:1]
broken F1-C2, C3-H4; formed F1-H4
ΔE +15 kcal/mol

Cl[CH2:3][CH:2](Br)[F:1]>>Cl/[CH:3]=[CH:2]/Br.[FH:1]
broken F1-C2, C3-H4; formed F1-H4
ΔE +15 kcal/mol

F[CH:1](Br)[CH2:2][Cl:3]>>F[C:1](Br)=[CH2:2].[ClH:3]
broken C1-H4, C2-Cl3; formed Cl3-H4
ΔE +20 kcal/mol

F[CH:1]([Br:2])[CH2:3]Cl>>F[CH2:1][CH:3](Cl)[Br:2]
broken C1-Br2, C3-H4; formed C1-H4, Br2-C3
ΔE +3 kcal/mol

F[CH:1](Br)[CH2:2][Cl:3]>>F[C:1](Br)([CH3:2])[Cl:3]
broken C1-H4, C2-Cl3; formed C1-Cl3, C2-H4
ΔE -1 kcal/mol

---

C1=[CH:2]C[CH:3]=C1.Cl[CH:1]1CO1>>Cl[C@@:1]1([C@H:3]2C=C[CH2:2]C2)CO1
broken C1-H4; formed C1-C3, H4-C2
ΔE -24 kcal/mol

C1=[CH:2]C[CH:3]=C1.Cl[CH:1]1CO1>>Cl[C@@:1]1([C@@H:2]2C=C[CH2:3]C2)CO1
broken C1-H4; formed C1-C2, H4-C3
ΔE -25 kcal/mol

C1=[CH:2]C[CH:3]=C1.ClC1O[CH2:1]1>>Cl[C@@H]1O[C@H:1]1[C@@H:2]1C=C[CH2:3]C1
broken C1-H4; formed C1-C2, H4-C3
ΔE -23 kcal/mol

C1=[CH:2]C[CH:3]=C1.ClC1O[CH2:1]1>>Cl[C@@H]1O[C@H:1]1[C@H:3]1C=C[CH2:2]C1
broken C1-H4; formed C1-C3, H4-C2
ΔE -23 kcal/mol

C1=[CH:3]C[CH:4]=C1.Cl[CH:2]1C[O:1]1>>Cl[C@H:2]1C[O:1][C@@H:3]2C=C[C@H:4]1C2
broken O1-C2; formed O1-C3, C2-C4
ΔE -39 kcal/mol

C1=[CH:3]C[CH:4]=C1.Cl[CH:2]1C[O:1]1>>Cl[C@H:2]1C[O:1][C@H:3]2C=C[C@@H:4]1C2
broken O1-C2; formed O1-C3, C2-C4
ΔE -41 kcal/mol

---

O=[N+:4]([CH:3]1[CH2:1][O:2]1)[O-:5].[PH3:6]>>O=[N:4][O:5][PH3:6][CH2:1][CH:3]=[O:2]
broken C1-O2, C3-N4; formed C1-P6, O5-P6
ΔE -19 kcal/mol

C1OC1[N+](=[O:1])[O-:2].[PH3:3]>>C1OC1N1[O:1][PH3:3][O:2]1
formed O1-P3, O2-P3
ΔE -5 kcal/mol

C1OC1[N+](=[O:1])[O-:2].[PH3:3]>>C1OC1N([O:1][PH2:3])[OH:2]
broken P3-H4; formed O1-P3, O2-H4
ΔE -14 kcal/mol

O=[N+:1](C1CO1)[O-:2].[PH3:3]>>O=[N:1]C1CO1.[O:2]=[PH3:3]
broken N1-O2; formed O2-P3
ΔE -19 kcal/mol

---

C/C([CH2:1][OH:2])=[C:3](/Cl)Br>>CC(=[CH2:1])[C:3](Cl)(Br)[OH:2]
broken C1-O2; formed O2-C3
ΔE -7 kcal/mol

C/[C:1](C[OH:2])=[C:3](/Cl)Br>>C[C@@:1]1([C@H:3](Cl)Br)C[O:2]1
broken O2-H4; formed C1-O2, C3-H4
ΔE +7 kcal/mol

C/[C:1](=C(/Cl)Br)[CH2:2][OH:3]>>C/[CH:1]=C(/Cl)Br.[CH2:2]=[O:3]
broken C1-C2, O3-H4; formed C1-H4
ΔE +19 kcal/mol

C/[C:1]([CH2:2]O)=[C:3](/Cl)[Br:4]>>C/[C:1](=[C:3](/Cl)[CH2:2]O)[Br:4]
broken C1-C2, C3-Br4; formed C1-Br4, C2-C3
ΔE -3 kcal/mol

---

COc1ccc([CH:2]2C[O:1]2)cc1.[FH:3]>>COc1ccc([CH:2](C[OH:1])[F:3])cc1
broken O1-C2, F3-H4; formed O1-H4, C2-F3
ΔE -25 kcal/mol

CO[c:1]1ccc(C2CO2)c[cH:2]1.[FH:3]>>CO[C@@:1]1([F:3])C=CC([C@@H]2CO2)=C[CH2:2]1
broken F3-H4; formed C1-F3, C2-H4
ΔE +15 kcal/mol

CO[c:1]1ccc(C2CO2)c[cH:2]1.[FH:3]>>CO[C@:1]1([F:3])C=CC([C@@H]2CO2)=C[CH2:2]1
broken F3-H4; formed C1-F3, C2-H4
ΔE +15 kcal/mol

COc1ccc(C2CO2)[cH:1][cH:2]1.[FH:3]>>COC1=CC=C([C@@H]2CO2)[C@@H:1]([F:3])[CH2:2]1
broken F3-H4; formed C1-F3, C2-H4
ΔE +17 kcal/mol

CO[c:2]1cc[c:1](C2CO2)cc1.[FH:3]>>CO[C@:2]1([F:3])C=C[C@H:1]([C@@H]2CO2)C=C1
broken F3-H4; formed C1-H4, C2-F3
ΔE +19 kcal/mol

COc1cc[c:1](C2CO2)[cH:2]c1.[FH:3]>>COC1=C[C@@H:2]([F:3])[C@H:1]([C@@H]2CO2)C=C1
broken F3-H4; formed C1-H4, C2-F3
ΔE +19 kcal/mol

---

C[SH:3].O[C:1](CC1CO1)=[O:2]>>C[S:3][C:1](O)(CC1CO1)[OH:2]
broken S3-H4; formed C1-S3, O2-H4
ΔE +2 kcal/mol

C[SH:3].O=[C:1](CC1CO1)[OH:2]>>C[S:3][C:1](=O)CC1CO1.[OH2:2]
broken C1-O2, S3-H4; formed C1-S3, O2-H4
ΔE +1 kcal/mol

C[SH:3].O=C(O)CC1[O:1][CH2:2]1>>C[S:3][CH2:2]C(CC(=O)O)[OH:1]
broken O1-C2, S3-H4; formed O1-H4, C2-S3
ΔE -39 kcal/mol

---

C=C[C@H:1](C(C)C)[C@@H:2](F)[Br:3]>>C=C/[C:1](C(C)C)=[CH:2]/F.[BrH:3]
broken C1-H4, C2-Br3; formed Br3-H4
ΔE +18 kcal/mol

C[CH:3]([C@@H:2](C=[CH2:1])[C@@H](F)Br)[CH3:4]>>C[CH:3]=[CH2:4].FC(Br)/[CH:2]=C/[CH3:1]
broken C2-C3, C4-H5; formed C1-H5
ΔE +23 kcal/mol

C=C[C@H:1](C(C)C)[C@H:2](Br)[F:3]>>C=C/[C:1](C(C)C)=[CH:2]\Br.[FH:3]
broken C1-H4, C2-F3; formed F3-H4
ΔE +10 kcal/mol

---

Br[C@H]1[C@@H]2CC[NH:1][C@H:2]1[S:3]2>>Br[C@H]1[C@@H]([SH:3])CC[N:1]=[CH:2]1
broken N1-H4, C2-S3; formed S3-H4
ΔE -7 kcal/mol

Br[C@H:1]1[C@@H:2]2CCN[C@H:3]1[S:4]2>>Br/[CH:1]=[CH:2]/CCN[CH:3]=[S:4]
broken C1-C3, C2-S4
ΔE 0 kcal/mol